Easiest reactions found, calculated (gas phase, electronic energies; products apart; closed-shell steps only; machine-learned potential)

Start: C=C1NC(S)=C(N)C1(O)O
* C=C1[NH2+]C([S-])=C(N)C1(O)O, barrier 38.3 ± 0.7 kcal/mol, energy change 16.5 ± 0.7 kcal/mol  ([1,3] hydrogen shift)
* C=C1NC(S)=C(N)C1=O.O, barrier 39.4 ± 0.7 kcal/mol, energy change -3.0 ± 0.7 kcal/mol  (loss of water)
* C=C1NC([S-])C(=[NH2+])C1(O)O, barrier 41.7 ± 0.7 kcal/mol, energy change 24.8 ± 0.7 kcal/mol  ([1,2] hydrogen shift)
* C=C1N=C(S)C(N)=C1O.O, barrier 54.1 ± 0.7 kcal/mol, energy change 2.9 ± 0.7 kcal/mol  (loss of water)
* C[C@@]12NC(=S)[C@]1(N)C2(O)O, barrier 54.6 ± 0.7 kcal/mol, energy change 17.9 ± 0.7 kcal/mol
* C=C1NC(=S)C(N)=C1O.O, barrier 56.7 ± 0.7 kcal/mol, energy change -12.9 ± 0.7 kcal/mol  (loss of water)
* NC1=C(S)N2CC2C1(O)O, barrier 69.0 ± 0.7 kcal/mol, energy change 12.7 ± 0.7 kcal/mol
* C=C1[N-]C([SH2+])=C(N)C1(O)O, barrier 74.2 ± 0.7 kcal/mol, energy change 68.6 ± 0.7 kcal/mol  ([1,3] hydrogen shift)

---

Start: c1ccc(CC2CCCO2)cc1
* CCCC(=O)Cc1ccccc1, barrier 88.0 ± 2.1 kcal/mol, energy change -7.0 ± 0.5 kcal/mol
* CCCO/C=C/c1ccccc1, barrier 102.5 ± 0.5 kcal/mol, energy change 13.2 ± 0.5 kcal/mol